Calculated reaction energies (gas phase, no zero-point energy; products apart; from a machine-learned potential, ±3 kJ/mol)

reactant: C/C=N/C(CC)=C(\C)Cl
product: C=C(Cl)/C(CC)=N\CC
reaction energy: 26 kJ/mol

reactant: C/C=N/C(CC)=C(\C)Cl
product: C=C=C(CC)/N=C/C.Cl
reaction energy: 136 kJ/mol

reactant: C/C=N/C(CC)=C(\C)Cl
product: CCC1=N[C@@H](C)C[C@H]1Cl
reaction energy: -79 kJ/mol

reactant: C/C=N/C(CC)=C(\C)Cl
product: C/C=N/[C@@]1(CC)C[C@@H]1Cl
reaction energy: 51 kJ/mol